Computed reactions, easiest found (gas phase, no zero-point energy; products apart; closed-shell steps only)

# C[Si]1(CO)CCOC1

| product | barrier (eV) | reaction energy (eV) | kind |
|---|---|---|---|
| C[Si]1(O)CCCOC1 | 2.62 ± 0.03 | -1.91 ± 0.02 |  |
| C[Si]1(O)CCOCC1 | 2.66 ± 0.02 | -2.11 ± 0.02 |  |
| C=[Si](CO)CCOC | 3.96 ± 0.02 | 1.84 ± 0.02 |  |
| C[Si]1(C=O)CCOC1.[H][H] | 4.09 ± 0.02 | 1.26 ± 0.02 | loss of hydrogen |

# C=C(C)C/C(=N/O)NN

| product | barrier (eV) | reaction energy (eV) | kind |
|---|---|---|---|
| C=C(C)CC(=N)N=O.N | 2.16 ± 0.03 | 0.40 ± 0.09 | loss of ammonia |

# BCCON(C)C(=C)N

| product | barrier (eV) | reaction energy (eV) | kind |
|---|---|---|---|
| BCC=O.C/N=C(\C)N | 1.43 ± 0.03 | -1.58 ± 0.03 |  |
| BCCON(C)C(C)=N | 2.51 ± 0.03 | -0.41 ± 0.03 | [1,3] hydrogen shift |